Computed reactions, easiest found (gas phase, no zero-point energy; products apart; closed-shell steps only; machine-learned potential, ±2 kJ/mol)

{"reactant": "C=C1CCC([SiH3])[SiH2]1", "reactions_kj_mol": [{"product": "C=C1CCC=[SiH]1.[SiH4]", "reaction_energy": 223, "barrier": 287}, {"product": "C=C(C)[SiH2]C(=C)[SiH3]", "reaction_energy": 57, "barrier": 345}, {"product": "C#CCCC([SiH3])[SiH3]", "reaction_energy": 146, "barrier": 388}, {"product": "C[SiH2]C1CC=C[SiH2]1", "reaction_energy": -58, "barrier": 459}]}